Computed reactions and barriers (gas phase, no zero-point energy; products apart; closed-shell steps only; from a machine-learned potential, ±0.4 kcal/mol)

C[B:2](CO)N[CH3:1] → C[BH-:2](CO)[NH+]=[CH2:1] ([1,3] hydrogen shift): broken C1–H3; formed B2–H3; energy change 34.6 kcal/mol; barrier 63.7 kcal/mol

CN[B:1](C[OH:3])[CH3:2] → CN[B:1]1C[O:3]1.[CH4:2] (loss of methane): broken B1–C2, O3–H4; formed B1–O3, C2–H4; energy change 11.7 kcal/mol; barrier 65.8 kcal/mol

C[B:2](N[CH3:1])[CH2:3]O → C[B:2]1N[CH2:1]1.O[CH3:3] (loss of methanol): broken C1–H4, B2–C3; formed C1–B2, C3–H4; energy change 49.5 kcal/mol; barrier 83.2 kcal/mol

CN[B:1](C)[CH2:2][OH:3] → CN[BH:1]C.[CH2:2]=[O:3] (loss of formaldehyde): broken B1–C2, O3–H4; formed B1–H4; energy change 24.1 kcal/mol; barrier 86.5 kcal/mol

CB(C[OH:3])[NH:2][CH3:1] → CB(C[O:3][CH3:1])[NH2:2] (rearrangement): broken C1–N2, O3–H4; formed C1–O3, N2–H4; energy change -0.4 kcal/mol; barrier 96.7 kcal/mol

CN[B:1]([CH3:2])[CH2:3][OH:4] → CN[B:1]([CH2:3][CH3:2])[OH:4] (rearrangement): broken B1–C2, C3–O4; formed B1–O4, C2–C3; energy change -37.5 kcal/mol; barrier 104.6 kcal/mol